Computed reactions, easiest found (gas phase, electronic energies; products apart; from a machine-learned potential, ±0.6 kcal/mol)

Reactions of C=C/C=C/CCC(O)Br
* Br.C=C/C=C/CCC=O, barrier 31.9 kcal/mol, reaction energy +12.7 kcal/mol  (loss of hydrogen bromide)
* O[C@@H](Br)CC[C@H]1C=CC1, barrier 48.6 kcal/mol, reaction energy +11.8 kcal/mol  (ring closure (ring of 4))
* C=CC[C@@H]1CC[C@@H](Br)O1, barrier 57.1 kcal/mol, reaction energy -8.2 kcal/mol
* C=C(O)Br.C=CCC=C, barrier 68.6 kcal/mol, reaction energy +31.8 kcal/mol
* C/C=C/[C@@H]1C[C@@H]1[C@@H](O)Br, barrier 90.4 kcal/mol, reaction energy +7.8 kcal/mol
* C=C/C=C/CC.O=CBr, barrier 92.2 kcal/mol, reaction energy +13.1 kcal/mol
* C/C=C/[C@@H]1C[C@@H]1[C@H](O)Br, barrier 92.3 kcal/mol, reaction energy +7.2 kcal/mol